Isomers, calculated energies in kcal/mol (gas phase, no zero-point energy; best shapes found; machine-learned potential)

| isomer | energy |
|---|---|
| COC1=COC[C@@H](S)[C@@H]1F | 0 |
| CO[C@]1(S)COC=C[C@@H]1F | 0 |
| CO[C@@]12COC[C@@H](S1)[C@@H]2F | 3 ± 1 |
| COC(=S)COC/C=C\F | 13 ± 1 |
| C/[O+]=C1\COC[C@@H]([S-])[C@@H]1F | 46 ± 2 |

---

| isomer | energy |
|---|---|
| CC(OS(C)(=O)=O)C1CC1 | 0 |
| C=S(=O)(O)OC(C)C1CC1 | 49 ± 1 |
| CS1(=O)(O)CC(C2CC2)O1 | 51 ± 1 |

---

| isomer | energy |
|---|---|
| C=C(C#CC)C(N)O | 0 |
| C=C=C=C(C)C(N)O | 10 ± 1 |
| CC1=C=C(C)C(O)N1 | 20 ± 1 |

---

| isomer | energy |
|---|---|
| C/C(S)=C1/CNO1 | 0 |
| CC(=S)C1CNO1 | 2 ± 1 |
| C/C([S-])=C/C[NH+]=O | 11 ± 2 |

---

| isomer | energy |
|---|---|
| CC(=O)/C=C(/Cl)OP | 0 |
| CC(=O)/C=C(\Cl)OP | 2 ± 1 |
| CC1=CC(Cl)(OP)O1 | 22 ± 1 |

---

| isomer | energy |
|---|---|
| C[C@@H]1COC[C@H]1C | 0 |
| C[C@@H]1COC[C@@H]1C | 1 ± 1 |
| C=C(C)C(C)CO | 7 ± 1 |
| CC1COC1(C)C | 12 ± 1 |
| CC1(C)CC1CO | 14 ± 1 |